Lowest calculated barriers found (gas phase, electronic energies; machine-learned potential, ±0.4 kcal/mol)

# CC1=C2C(=S)C12

| product | barrier (kcal/mol) | reaction energy (kcal/mol) |
|---|---|---|
| CC1=CC1=C=S | 18.1 | -12.9 |
| C=C1C2=C(S)C12 | 59.5 | 7.7 |